Easiest reactions found, calculated (electronic energies, gas phase; products apart; machine-learned potential)

C=NC(CC)SS

| product | barrier (eV) | reaction energy (eV) |
|---|---|---|
| CCC1N(C)S1=S | 1.20 ± 0.02 | +0.84 ± 0.02 |
| CCC1NCSS1 | 1.32 ± 0.09 | -0.59 ± 0.02 |
| C/N=C/SS.C=C | 2.54 ± 0.02 | +1.12 ± 0.02 |